Retro-[2+2] cycloaddition, calculated (gas phase, no zero-point energy; products apart; closed-shell steps only; machine-learned potential)

(barrier, reaction energy; kJ/mol)
- C[C@H]1C[C@](C)(F)[C@H]1[SiH3] → C/C(F)=C\[SiH3].C=CC: 301 ± 9, 84 ± 2
- CC[C@H]1SC[C@]1(C)O → C=C(C)O.CCC=S: 287 ± 9, 100 ± 2
- CNCC1=COC1 → C#CCNC.C=O: 334 ± 2, 78 ± 2
- CC=C=C(C)C1(CC)CNO1 → C=N.CC=C=C(C)C(=O)CC: 174 ± 9, -145 ± 3
- N[C@]1(F)S[C@H]2CN21 → C1=NC1.NC(F)=S: 208 ± 2, 65 ± 2
- C[C@H]1BO[C@]12CC(=O)O2 → B=O.C/C=C1/CC(=O)O1: 144 ± 3, 26 ± 3
- BCN1O[C@H](C)[C@H]1F → BC/N=C/F.CC=O: 157 ± 9, -120 ± 2
- C=C=C1CC(=O)O1 → C=C=C=O.C=C=O: 208 ± 1, 120 ± 1
- C=CC1CN=N1 → C=CC=C.N#N: 98 ± 9, -257 ± 2
- C[C@]1(O)C[C@@H](N)O1 → C=C(C)O.NC=O: 206 ± 2, 1 ± 2